Computed reactions, easiest found (gas phase, no zero-point energy; products apart; closed-shell steps only; from a machine-learned potential)

C=C(C)/N=C(/CC)C(=C)C

| product | reaction energy (kJ/mol) | barrier (kJ/mol) |
|---|---|---|
| C=C(C)C1(CC)CC(C)=N1 | -1 ± 3 | 155 ± 3 |
| CCC1=C(C)CCC(C)=N1 | -104 ± 3 | 197 ± 9 |

* * *

C=C(CC)C(C)(N)ONC

| product | reaction energy (kJ/mol) | barrier (kJ/mol) |
|---|---|---|
| C=C(CC)C(C)=N.CNO | 55 ± 3 | 199 ± 3 |
| C=C(CC)C(C)(N)O.C=N | -68 ± 3 | 251 ± 3 |
| C=C(CC)NC.CC(N)=O | -177 ± 3 | 298 ± 9 |
| C.C=C(CC)C(=N)ONC | 31 ± 3 | 391 ± 3 |

* * *

ClC1=CSSBC1

| product | reaction energy (kJ/mol) | barrier (kJ/mol) |
|---|---|---|
| C=C(Cl)C1BSS1 | 68 ± 2 | 144 ± 2 |
| C=C(Cl)C=S.[BH-]#[S+] | 148 ± 2 | 165 ± 2 |
| SB1CC(Cl)=CS1 | -102 ± 2 | 283 ± 2 |
| B1C=C=CSS1.Cl | 178 ± 2 | 314 ± 2 |

* * *

CC(=S)C(=C=N)C(N)N=N

| product | reaction energy (kJ/mol) | barrier (kJ/mol) |
|---|---|---|
| C/C([S-])=C1\C(=N)[NH+]=NC1N | -13 ± 3 | 57 ± 3 |
| C/C(S)=C(/C#N)C(N)N=N | -72 ± 3 | 100 ± 3 |
| CC(=C=C=N)SN/N=C/N | 74 ± 3 | 186 ± 3 |
| C/C(S)=C1\C(=N)NC1N=N | -18 ± 3 | 252 ± 3 |

* * *

C[C@@H]1SN[C@]12OC=C2O

| product | reaction energy (kJ/mol) | barrier (kJ/mol) |
|---|---|---|
| CC1SN/C1=C(\O)C=O | -109 ± 3 | 55 ± 3 |
| C=CSNC1=C(O)CO1 | 18 ± 3 | 229 ± 3 |

* * *

CC1CC=CN=C1Cl

| product | reaction energy (kJ/mol) | barrier (kJ/mol) |
|---|---|---|
| CC1=C(Cl)N=CCC1 | 9 ± 2 | 191 ± 2 |
| C[C@@H]1C=CC=N[C@H]1Cl | 14 ± 2 | 192 ± 2 |
| C[C@@H]1C=CC=N[C@@H]1Cl | 15 ± 2 | 194 ± 2 |
| C[C@@H]1[C@@H]2CC=N[C@]12Cl | 60 ± 2 | 264 ± 2 |
| Cl[C@@]12C[C@@H]1CCC=N2 | 58 ± 2 | 267 ± 2 |
| CC1C=NC(Cl)=CC1 | 18 ± 2 | 280 ± 2 |